Ring opening, calculated (gas phase, electronic energies)

(reaction energy; eV)
CC1=CCN1C(Br)=C=C=C=O | C=C/C(C)=N/C(Br)=C=C=C=O | -0.79 ± 0.03
CN1SC2COC=C2N1C | C/N=[S+]/C1COC=C1[N-]C | 0.81 ± 0.09
C[C@@H](F)[C@@]12CC(=C1O)OCO2 | C=C1OCOC(C(C)F)=C1O | -2.91 ± 0.03
N=C1N[C@@H]2C[C@H]12 | [NH-]C1=CCC=[NH+]1 | 0.21 ± 0.02
N#CC1(CCl)NCS1 | N#C/C(CCl)=[NH+]\C[S-] | 0.96 ± 0.03
C=C=CC1(O)NC=C1Cl | C=C=C/C(O)=C(/Cl)C=N | -0.98 ± 0.03
C[C@@H](F)C1=CN[C@@H]1C | C/C=C(\C=N)C(C)F | -0.83 ± 0.02
FC12[SiH2]CN1S2 | FC1=[N+]([S-])C[SiH2]1 | -0.28 ± 0.02
O=C=C1C[C@@H]1[C@@H]1N=CS1 | O=C=C1CC1/C=N/C=S | -0.03 ± 0.03
CC1=C(O)C[C@@]2(C)N[C@@H]12 | CC1=[NH+][CH-]C(C)=C(O)C1 | 0.53 ± 0.03
CC(C)B1C(O)CN1N | C=[N+](N)/[B-](=C\O)C(C)C | 1.09 ± 0.03
CC1=C2C(=NC2C)CN1 | C/C=N/C1=C=C(C)NC1 | 0.51 ± 0.03
CC1=C(P)C(CO)O1 | CC(=O)/C(P)=C\CO | -0.84 ± 0.02
COC#CCOC1NS1 | COC#CCO/C=[NH+]\[S-] | -0.11 ± 0.03
N#CSC1=C=C2CC2=C1 | C=C1C#CC(SC#N)=C1 | -1.17 ± 0.03